Lowest calculated barriers found (gas phase, no zero-point energy; reactants and products apart; from a machine-learned potential)

reaction, reaction energy, barrier (eV)
CC(=O)/C=C\CCl >> C/C(O)=C/C=C/Cl  +0.26 ± 0.02  1.37 ± 0.02
CC(=O)/C=C\CCl >> C.O=C=C/C=C/Cl  +1.04 ± 0.02  3.53 ± 0.02
O=[N+]([O-])/C=C/CCl.P >> ON(/C=C/CCl)OP  -0.40 ± 0.02  1.56 ± 0.09
O=[N+]([O-])/C=C/CCl.P >> O=[N+]([O-])CC(P)CCl  -1.09 ± 0.02  1.72 ± 0.02
O=[N+]([O-])/C=C/CCl.P >> O=N/C=C/CCl.O=[PH3]  -0.92 ± 0.02  2.37 ± 0.03
O=[N+]([O-])/C=C/CCl.P >> C=CCCl.O=[N+]([O-])P  -0.06 ± 0.02  4.40 ± 0.09
COC[C@@H]1[C@H]2C=N[C@H]21 >> COCC1C=CN=C1  -1.96 ± 0.02  1.31 ± 0.09
COC[C@@H]1[C@H]2C=N[C@H]21 >> COCC1[C]N=CC1  +0.92 ± 0.09  2.05 ± 0.02
COC[C@@H]1[C@H]2C=N[C@H]21 >> COC/C=C1\C=NC1  -0.75 ± 0.02  2.77 ± 0.09
COC[C@@H]1[C@H]2C=N[C@H]21 >> COC/C=C1\C=CN1  -0.49 ± 0.02  2.81 ± 0.09
COC[C@@H]1[C@H]2C=N[C@H]21 >> COCc1cc[nH]c1  -2.69 ± 0.02  2.96 ± 0.03
COC[C@@H]1[C@H]2C=N[C@H]21 >> CO/C=C/C1C=NC1  -0.94 ± 0.02  3.15 ± 0.03
COC[C@@H]1[C@H]2C=N[C@H]21 >> COCC1=CCN=C1  -2.08 ± 0.02  3.21 ± 0.02